Substituent effects on [R]CC(=O)Oc1ccccc1, computed (gas phase, electronic energies; closed-shell steps only; lowest routes found; machine-learned potential)

R = chloro: O=C(CCl)Oc1ccccc1 → O=C=CCl.Oc1ccccc1

barrier, kcal/mol
O=C(C[SiH3])Oc1ccccc1 → O=C=C[SiH3].Oc1ccccc1: 65.8 ± 0.8
COC(=O)CC(=O)Oc1ccccc1 → COC(=O)C=C=O.Oc1ccccc1: 69.3 ± 0.6
C=CCC(=O)Oc1ccccc1 → C=CC=C=O.Oc1ccccc1: 69.6 ± 0.5
O=C(CC1CCC1)Oc1ccccc1 → O=C=CC1CCC1.Oc1ccccc1: 71.4 ± 0.6
O=C(CBr)Oc1ccccc1 → O=C=CBr.Oc1ccccc1: 71.6 ± 0.8
O=C(CC(F)(F)F)Oc1ccccc1 → O=C=CC(F)(F)F.Oc1ccccc1: 71.9 ± 1.0
O=C(CCl)Oc1ccccc1 → O=C=CCl.Oc1ccccc1: 72.6 ± 0.8
NCCC(=O)Oc1ccccc1 → NCC=C=O.Oc1ccccc1: 72.8 ± 0.9
CS(=O)CC(=O)Oc1ccccc1 → CS(=O)C=C=O.Oc1ccccc1: 73.0 ± 0.9
C#CCCC(=O)Oc1ccccc1 → C#CCC=C=O.Oc1ccccc1: 73.5 ± 0.5
COCC(=O)Oc1ccccc1 → COC=C=O.Oc1ccccc1: 73.9 ± 0.5
O=C(CCCO)Oc1ccccc1 → O=C=CCCO.Oc1ccccc1: 75.1 ± 0.6
CC(=O)OCC(=O)Oc1ccccc1 → CC(=O)OC=C=O.Oc1ccccc1: 76.8 ± 0.6